Loss of formaldehyde: 6 computed examples (gas phase, electronic energies; products apart, ions in contact; closed-shell steps only; machine-learned potential, ±0.6 kcal/mol)

barrier, reaction energy in kcal/mol
O=C(O)CC(=O)/C=C(/[O-])CCO → C/C([O-])=C\C(=O)CC(=O)O.C=O: 91.8, +17.6
C#CC(O)(N=C)OC → C=C=C(O)N=C.C=O: 48.6, +12.2
CC/C(F)=C(\O)COC → C=C(O)C(F)CC.C=O: 52.4, +8.0
COC(C)C(=S)OCCl → C/C=C(/S)OCCl.C=O: 56.0, +25.9
COCN(CN)OCCO → C=O.COCN(CN)OC: 111.6, +22.4
O=C(C/C=C/Cl)C(Br)CO → C=O.O/C(=C/Br)C/C=C/Cl: 43.5, +33.6